Calculated reactions, lowest barriers found (gas phase, no zero-point energy; reactants and products apart; closed-shell steps only; machine-learned potential, ±0.5 kcal/mol)

{
  "reactant": "CC#CC#CO",
  "reactions_kcal_mol": [
    {
      "product": "CC1=C=C1[C]O",
      "barrier": 55,
      "reaction_energy": 52,
      "type": "ring closure (ring of 3)"
    },
    {
      "product": "CC#CC=C=O",
      "barrier": 59,
      "reaction_energy": -27
    },
    {
      "product": "C=C=C=C=CO",
      "barrier": 78,
      "reaction_energy": 2,
      "type": "[1,5] hydrogen shift"
    }
  ]
}

* * *

{
  "reactant": "C=P.CSC(C)=O",
  "reactions_kcal_mol": [
    {
      "product": "C=C(OPC)SC",
      "barrier": 27,
      "reaction_energy": -13,
      "type": "addition"
    },
    {
      "product": "C=POC(C)SC",
      "barrier": 44,
      "reaction_energy": -16,
      "type": "addition"
    },
    {
      "product": "C=PC(C)(O)SC",
      "barrier": 44,
      "reaction_energy": -5,
      "type": "addition"
    },
    {
      "product": "C=PSC.CC=O",
      "barrier": 45,
      "reaction_energy": -4
    },
    {
      "product": "C=[PH](C)OC(C)=S",
      "barrier": 47,
      "reaction_energy": -8
    },
    {
      "product": "CCPOC(C)=S",
      "barrier": 77,
      "reaction_energy": -29
    }
  ]
}